Loss of water, calculated (electronic energies, gas phase; products apart, ions in contact; closed-shell steps only; from a machine-learned potential, ±0.5 kcal/mol)

reaction energy, barrier in kcal/mol
CC(=[OH+])C(=O)O | C=C(O)C#[O+].O | 25 | 49
OC[C@@H]1CNO[C@H]1F | C=C1CNOC1F.O | 17 | 73
C#CC1(O)NC=C1OC | C#CC1=C(OC)C=N1.O | 32 | 71
C[C@@H](O)[C@@H]1C/C1=C/Cl | C/C=C1/C/C1=C/Cl.O | 21 | 73
CC(=O)OC(C)CO | C=C(C)OC(C)=O.O | 14 | 73
O=COCCO | C=COC=O.O | 16 | 76
CC(O)=C=C(N)O | CC(=O)C#CN.O | 10 | 39
C=CCCC(O)OC(C)=O | C=CC/C=C/OC(C)=O.O | 22 | 78
CC(=O)OC(C)O | C=COC(C)=O.O | 24 | 78
O=C(O)CC=[OH+] | O.O=CCC#[O+] | 14 | 15
CN1COCCC1(O)CCl | CN1COCC/C1=C\Cl.O | 15 | 50
[OH+]=CCc1ccc(F)cc1 | FC1=C[C@@H]2[C@H]3[CH+][C@@]23C=C1.O | 41 | 82